Calculated barriers (gas phase, no zero-point energy; relative to separate molecules)

**C#CC(O)NS.CSC(=N)SC**

| product | barrier (kcal/mol) | kind |
|---|---|---|
| CSC(N)(C=C=C(O)NS)SC | 41.2 ± 0.8 | addition |

**C1=NC23C=[PH]2N3S1.N#CCCCN**

| product | barrier (kcal/mol) | kind |
|---|---|---|
| NCCC=C=NC12CPN1SC=N2 | 35.8 ± 0.9 |  |
| N#C[C@H](CCN)[C@]1(C=P)N=CSN1 | 62.4 ± 0.9 |  |

**C=C([O-])S**

| product | barrier (kcal/mol) | kind |
|---|---|---|
| C=C(O)[S-] | 19.6 ± 0.3 | [1,3] hydrogen shift |
| CC(=O)[S-] | 27.4 ± 0.3 | [1,3] hydrogen shift |
| [CH-]=C(O)S | 67.7 ± 0.3 | [1,3] hydrogen shift |